Isomers, calculated energies in kcal/mol (gas phase, electronic energies; best shapes found)

C=C1C=C(CC)C1Cl  0
C#C/C=C(/CC)CCl  6 ± 1
C=C=C/C(=C/Cl)CC  8 ± 1

O=C1OC(=S)C2=NOCC12  0
O=NC1=C2OC(=O)C1CS2  65 ± 2
O=C1O[C@]23SC[C@]12/C3=N\O  75 ± 2

O[C@H]1OCSS[C@@H]1CS  0
O=COCSCSCS  7 ± 1
O[C@H]1OCS[C@@H]1SCS  7 ± 1
O=CC(SCO)SCS  16 ± 1
O/C(=C\SCS)OCS  20 ± 1

B1CCO1  0
BOC=C  7 ± 1
[BH-]1=CC[OH+]1  53 ± 1